Calculated start, saddle point and product (gas phase, electronic energies; ±0.6 kcal/mol)

FCCC(Cl)Br → Br.FC/C=C/Cl (loss of hydrogen bromide)

Reactant (Å):
C -0.46 0.40 -0.01
C 0.43 -0.05 -1.14
Cl 0.02 0.79 -2.64
C -0.08 -0.21 1.32
F -0.84 0.40 2.31
Br 0.32 -1.97 -1.41
H -0.37 1.49 0.06
H -1.50 0.17 -0.26
H 1.48 0.14 -0.95
H 0.97 -0.04 1.55
H -0.29 -1.28 1.34

Transition state (Å), 56.7 kcal/mol above it:
C -0.30 0.48 -0.05
C 0.54 0.09 -1.11
Cl 0.46 0.81 -2.61
C 0.17 0.14 1.35
F -0.89 0.26 2.21
Br -1.18 -2.19 -1.18
H -0.80 1.43 -0.17
H -1.08 -0.41 -0.31
H 1.27 -0.71 -1.02
H 0.95 0.83 1.69
H 0.54 -0.89 1.39

Product (Å), at 14.8 kcal/mol:
C 0.21 0.99 -0.14
C 0.72 0.44 -1.23
Cl 0.85 1.27 -2.73
C 0.14 0.23 1.14
F -1.20 -0.01 1.48
Br -1.44 -2.86 -0.36
H -0.18 2.00 -0.16
H -1.71 -1.70 0.41
H 1.10 -0.57 -1.26
H 0.57 0.79 1.97
H 0.63 -0.74 1.05

Bond lengths, start to saddle to product (Å; atoms in order): C1–H8 1.09, 1.21, 3.34; C2–Br6 1.95, 2.86, 4.04; Br6–H8 3.04, 1.98, 1.42


CC(Cl)c1ccc(C(F)(F)F)cc1.[F-] → C=Cc1ccc(C(F)(F)F)cc1.F.[Cl-] (loss of chloride)

Reactant (Å):
C -1.05 1.17 -2.56
C 0.26 1.36 -1.83
Cl 1.63 1.08 -2.99
C 0.37 0.44 -0.64
C 0.88 -0.85 -0.72
C 0.89 -1.67 0.41
C 0.39 -1.19 1.61
C 0.35 -2.07 2.82
F 0.65 -1.41 3.95
F 1.21 -3.10 2.74
F -0.87 -2.61 3.02
C -0.12 0.11 1.69
C -0.14 0.93 0.57
H -1.10 1.83 -3.42
H -1.18 0.13 -2.89
H -1.84 1.45 -1.87
H 0.31 2.40 -1.48
H 1.28 -1.22 -1.65
H 1.28 -2.67 0.35
H -0.50 0.48 2.63
H -0.52 1.96 0.56
F -0.87 3.44 -0.36

Transition state (Å), 12.7 kcal/mol above it:
C -1.03 1.46 -2.41
C 0.29 1.34 -1.86
Cl 1.73 0.78 -3.21
C 0.41 0.40 -0.68
C 1.04 -0.83 -0.72
C 1.07 -1.65 0.41
C 0.47 -1.23 1.58
C 0.47 -2.11 2.79
F 0.76 -1.42 3.91
F 1.35 -3.11 2.71
F -0.74 -2.67 3.02
C -0.18 -0.00 1.63
C -0.21 0.81 0.51
H -1.08 2.13 -3.27
H -1.51 0.51 -2.60
H -1.74 2.18 -1.41
H 0.76 2.30 -1.64
H 1.53 -1.15 -1.63
H 1.57 -2.61 0.36
H -0.66 0.32 2.54
H -0.76 1.74 0.52
F -2.27 2.81 -0.63

Product (Å), at -13.9 kcal/mol:
C -1.28 1.82 -2.21
C -0.17 1.13 -1.89
Cl 2.65 0.17 -3.62
C -0.03 0.28 -0.70
C 1.02 -0.64 -0.68
C 1.19 -1.49 0.42
C 0.31 -1.41 1.49
C 0.47 -2.29 2.69
F 0.78 -1.59 3.80
F 1.43 -3.21 2.54
F -0.66 -2.96 2.98
C -0.72 -0.47 1.49
C -0.89 0.36 0.41
H -1.31 2.40 -3.12
H -2.18 1.79 -1.61
H -0.32 3.22 -0.88
H 0.69 1.13 -2.56
H 1.70 -0.67 -1.53
H 1.99 -2.20 0.42
H -1.39 -0.40 2.34
H -1.68 1.10 0.42
F -0.33 3.93 -0.28

Changing bonds at start, saddle and product (Å; atoms numbered as listed): C1–H16 1.09, 1.42, 2.15; C2–Cl3 1.82, 2.05, 3.45; H16–F22 2.68, 1.13, 0.93


CC1CCN=C(Br)C1 → C=CC.C=NC(=C)Br (retro-[4+2] cycloaddition)

Reactant (Å):
C 1.00 0.99 -1.47
C 0.42 -0.18 -0.70
C 1.04 -0.31 0.71
C 0.02 -0.04 1.81
N -1.15 -0.90 1.67
C -1.64 -0.88 0.51
Br -3.18 -1.94 0.15
C -1.11 -0.05 -0.62
H 0.52 1.10 -2.45
H 0.85 1.92 -0.92
H 2.07 0.87 -1.63
H 0.64 -1.10 -1.25
H 1.88 0.37 0.82
H 1.42 -1.32 0.86
H 0.45 -0.21 2.79
H -0.31 1.01 1.78
H -1.58 -0.31 -1.56
H -1.37 0.99 -0.39

Transition state (Å), 65.6 kcal/mol above it:
C 1.23 0.79 -1.55
C 0.82 -0.37 -0.70
C 1.23 -0.48 0.62
C -0.36 0.18 1.89
N -1.33 -0.67 1.63
C -1.87 -0.62 0.41
Br -3.09 -2.03 0.02
C -1.48 0.20 -0.62
H 1.32 1.70 -0.95
H 2.20 0.60 -2.00
H 0.52 0.98 -2.36
H 0.49 -1.27 -1.21
H 1.25 -1.45 1.09
H 1.90 0.27 1.02
H 0.13 0.08 2.85
H -0.31 1.17 1.44
H -1.88 0.06 -1.61
H -1.02 1.15 -0.40

Product (Å), at 47.1 kcal/mol:
C 2.03 1.05 -1.56
C 1.67 -0.09 -0.65
C 1.86 -0.09 0.67
C -1.38 -0.06 2.05
N -1.64 -1.13 1.41
C -2.34 -0.98 0.21
Br -3.85 -2.11 0.09
C -1.98 -0.20 -0.81
H 2.41 1.90 -0.99
H 2.79 0.75 -2.28
H 1.16 1.38 -2.13
H 1.23 -0.96 -1.11
H 1.59 -0.94 1.27
H 2.30 0.77 1.17
H -0.79 -0.14 2.96
H -1.73 0.92 1.73
H -2.54 -0.19 -1.74
H -1.08 0.40 -0.73

Changing bonds at start, saddle and product (Å; atoms numbered as listed): C2–C8 1.54, 2.37, 3.66; C3–C4 1.53, 2.14, 3.52